Lowest calculated barriers found (electronic energies, gas phase; relative to the pair in contact; products in contact; from a machine-learned potential)

**FC(F)(F)C1CN1.O=P([O-])(O)O**
1. [NH-]CC(OP(=O)(O)O)C(F)(F)F; Ea = 47.9 ± 0.9 kcal/mol, reaction energy 42.5 ± 0.8 kcal/mol
2. C=C(N)C(F)(F)F.O=P([O-])(O)O; Ea = 55.1 ± 0.8 kcal/mol, reaction energy -23.5 ± 0.8 kcal/mol

**C#CC1CN1.[F-]**
1. [CH-]=C(F)C1CN1; Ea = 11.2 ± 0.4 kcal/mol, reaction energy 3.7 ± 0.4 kcal/mol  (addition)
2. F.[C-]#CC1CN1; Ea = 13.5 ± 0.4 kcal/mol, reaction energy -10.5 ± 0.4 kcal/mol  (hydrogen transfer between molecules)
3. F.[CH-]=C=CN=C; Ea = 21.7 ± 0.5 kcal/mol, reaction energy -17.0 ± 0.4 kcal/mol

**CS(=O)(=O)C1CN1.[OH-]**
1. C=S(=O)([O-])C1CN1.O; Ea = 1.7 ± 0.6 kcal/mol, reaction energy -10.0 ± 0.6 kcal/mol  (hydrogen transfer between molecules)
2. CS(=O)([O-])=CNCO; Ea = 47.7 ± 0.6 kcal/mol, reaction energy -17.0 ± 0.6 kcal/mol

**C=[O+]C.c1ccc(C2CN2)cc1**
1. C=[O+]C[C@H]1C=CC=C([C@H]2CN2)C1; Ea = 26.6 ± 0.9 kcal/mol, reaction energy 16.9 ± 0.8 kcal/mol  (addition)